Computed reactions, easiest found (electronic energies, gas phase; products apart; closed-shell steps only; from a machine-learned potential, ±2 kJ/mol)

# CC/C(BO)=N\C

| product | barrier (kJ/mol) | reaction energy (kJ/mol) |
|---|---|---|
| CC/C(=B/O)NC | 319 | 150 |
| C=C.C[N+]#C[BH2-]O | 324 | 217 |
| C.C=NC(=C)BO | 330 | 75 |